Lowest calculated barriers found (electronic energies, gas phase; reactants and products apart; closed-shell steps only)

product, reaction energy, barrier (kJ/mol)

**C[C@@H](O)C[C@@H]1CC=NC=C1F**
C[C@@H](O)C[C@@H]1C=CN=C[C@@H]1F	2 ± 3	184 ± 3
C=C/N=C\C(F)=C\CC(C)O	83 ± 3	210 ± 3
C[C@@H]1C[C@@H]2C[C@@H](N=C[C@H]2F)O1	-46 ± 3	212 ± 3
C[C@@H]1C[C@@H]2CCN=C[C@]2(F)O1	-76 ± 3	221 ± 3
C[C@@H](O)[C@H]1[C@@H]2CCN=C[C@]12F	30 ± 3	254 ± 4
C[C@@H](O)C[C@H]1CC=C(F)C=N1	-1 ± 3	256 ± 3
O[C@@H]1C[C@H]2C[C@@H](C1)[C@H](F)C=N2	-63 ± 3	261 ± 3
**C=C(CN)C(C)CCl**
C=C(C)C(=C)CN.Cl	62 ± 2	250 ± 2
C[C@@H]1C[C@]1(CN)CCl	20 ± 2	260 ± 2
C[C@@H](CCl)[C@]1(C)CN1	34 ± 2	320 ± 2
C[C@@H]1[C@@H](Cl)[C@@]1(C)CN	24 ± 2	334 ± 9
C=CC(C)CCl.C=N	101 ± 2	451 ± 2
**CC(N)C/N=C(\F)OC=O**
CC(N)CN(C=O)C(=O)F	-116 ± 3	92 ± 3
CC1CN=C(OC=O)N1.F	-28 ± 3	109 ± 3
C=NC(F)OC=O.CC=N	92 ± 3	233 ± 3
C.N=CC/N=C(\F)OC=O	77 ± 3	368 ± 9
**C=COCC(=C)C#N**
C=C(C#N)CCC=O	-83 ± 2	121 ± 3
C=C(C)C#N.C=C=O	5 ± 2	216 ± 2
C=C(C#N)[CH-]/[O+]=C\C	149 ± 2	230 ± 2
C1=NCC2CC=1CO2	162 ± 3	238 ± 2
C=C1CC(=C=N)CO1	29 ± 2	341 ± 3
CC1C=C(C#N)CO1	-82 ± 2	348 ± 2
CC1=C=NC=COC1	114 ± 2	409 ± 3
**COSC#CCl.NC1(O)CC1=O**
COS/C=C(\Cl)OC1(N)CC1=O	-157 ± 4	168 ± 4
**C=COCC(=C)OC(F)(F)F**
C=C(CCC=O)OC(F)(F)F	-85 ± 3	133 ± 3
C=C([CH-]/[O+]=C\C)OC(F)(F)F	154 ± 3	233 ± 3
FC(F)(F)OC1=COCCC1	-93 ± 3	297 ± 3
CC1(OC(F)(F)F)C=COC1	-95 ± 3	397 ± 4
**CCC(=N)C(O)=S**
CCC(=[NH2+])C(=O)[S-]	36 ± 2	54 ± 2
CCC(=N)C(=O)S	2 ± 2	141 ± 2
CCC1=NC1(O)S	151 ± 2	268 ± 9
CCC=N.O=C=S	-17 ± 2	343 ± 2
**O/C(=C\Cl)CC=S**
O=C1C[C@@H](S)[C@H]1Cl	-8 ± 2	150 ± 2
SC1C/C(=C/Cl)O1	55 ± 2	227 ± 2
OC(=C\Cl)/C=C/S	-14 ± 2	233 ± 2
O[C@@]12C[C@@H](S1)[C@H]2Cl	89 ± 2	234 ± 2